Computed reactions, easiest found (gas phase, electronic energies; products apart, ions in contact; closed-shell steps only)

CC[C@H]1ONCO[C@@]1(C)O

| product | barrier (kcal/mol) | reaction energy (kcal/mol) |
|---|---|---|
| CCC(ONCO)C(C)=O | 51.3 ± 0.7 | +5.4 ± 0.7 |
| CC[C@@H](O)[C@](C)(O)OC=N | 60.2 ± 2.1 | -37.0 ± 0.7 |

* * *

CC(=O)[C@H](O)[C@H](C)[C@H](C)N

| product | barrier (kcal/mol) | reaction energy (kcal/mol) |
|---|---|---|
| C=C[C@@H](C)[C@@H](O)C(C)=O.N | 70.7 ± 0.7 | +16.3 ± 0.7 |
| C=C(O)[C@H](O)[C@H](C)[C@H](C)N | 71.5 ± 0.7 | +11.0 ± 0.7 |
| C.C[C@@H](C=O)[C@H](C)N.[C-]#[O+] | 72.5 ± 0.7 | +18.5 ± 0.7 |
| C/C(O)=C(\O)[C@H](C)[C@H](C)N | 75.7 ± 0.7 | +10.8 ± 0.7 |
| C=CO.C[C@@H](C=O)[C@H](C)N | 88.9 ± 0.7 | +30.2 ± 0.7 |
| CC(=O)C=O.CCC(C)N | 97.0 ± 0.7 | +21.5 ± 0.7 |
| CC=N.CCC(O)C(C)=O | 104.3 ± 0.7 | +18.6 ± 0.7 |

* * *

CC[C@](O)(C[SiH3])S[C@H](N)F

| product | barrier (kcal/mol) | reaction energy (kcal/mol) |
|---|---|---|
| CCC(O)([S-])C[SiH3].[NH2+]=CF | 41.0 ± 0.7 | +40.0 ± 0.7 |
| CCC(=O)C[SiH3].NC(F)S | 45.0 ± 0.7 | +5.7 ± 0.7 |
| CCC(O)(S)C[SiH3].N=CF | 46.5 ± 0.8 | +14.4 ± 0.7 |

* * *

C[SiH2][C@](C)(O)OO[C@@H](C)Cl

| product | barrier (kcal/mol) | reaction energy (kcal/mol) |
|---|---|---|
| CC(=O)O.C[SiH2]OC(C)Cl | 28.5 ± 2.1 | -95.3 ± 0.7 |
| CC(Cl)OO.C[SiH2]C(C)=O | 44.2 ± 0.7 | +16.5 ± 0.7 |
| C=COOC(C)(O)[SiH2]C.Cl | 50.8 ± 0.7 | +22.7 ± 0.7 |

* * *

C[C@@H](Cl)C#CO[C@H](C)S

| product | barrier (kcal/mol) | reaction energy (kcal/mol) |
|---|---|---|
| CC(Cl)C=C=O.CC=S | 23.9 ± 0.6 | -15.4 ± 0.7 |
| C=CS.CC(Cl)C=C=O | 29.6 ± 0.6 | -12.7 ± 0.7 |
| CC(Cl)C#CO.CC=S | 47.4 ± 0.6 | +16.9 ± 0.6 |
| C=CC#COC(C)S.Cl | 49.9 ± 0.6 | +17.3 ± 0.6 |

* * *

CCCN(C)C#CSP(C)Cl

| product | barrier (kcal/mol) | reaction energy (kcal/mol) |
|---|---|---|
| CCC[N+](C)=C=C([S-])P(C)Cl | 35.6 ± 0.8 | +6.2 ± 0.8 |
| C=PCl.CCCN(C)C=C=S | 42.0 ± 0.8 | +31.1 ± 0.8 |
| C=CC.CN=C=CSP(C)Cl | 50.6 ± 0.8 | +7.7 ± 0.8 |
| C=PSC#CN(C)CCC.Cl | 58.8 ± 0.8 | +38.9 ± 0.8 |
| C=CC.CNC#CSP(C)Cl | 82.6 ± 0.8 | +21.7 ± 0.8 |

* * *

OC1(COCl)CO1

| product | barrier (kcal/mol) | reaction energy (kcal/mol) |
|---|---|---|
| O=C(CO)COCl | 38.8 ± 0.5 | -18.8 ± 0.5 |
| C=O.Cl.O=C1CO1 | 47.0 ± 0.5 | -14.9 ± 0.5 |
| OC/C(O)=C/OCl | 54.3 ± 0.5 | -10.2 ± 0.5 |
| OC1(OCCl)CO1 | 66.0 ± 2.1 | -38.9 ± 0.5 |
| COC(=O)COCl | 66.4 ± 0.5 | -26.3 ± 0.5 |

* * *

CP[C@H](ON)[C@@](C)(F)SC

| product | barrier (kcal/mol) | reaction energy (kcal/mol) |
|---|---|---|
| CS[C@@]1(C)[C@@H](ON)P1C.F | 47.5 ± 0.7 | +10.4 ± 0.7 |
| C/P=C/C(C)(F)SC.NO | 57.1 ± 0.7 | +12.2 ± 0.7 |
| C/[S+]=C(\C)F.C[PH](N)=C[O-] | 64.9 ± 2.1 | +45.8 ± 2.1 |
| C=C(SC)C(ON)PC.F | 65.2 ± 0.7 | +14.2 ± 0.7 |

* * *

CC1(C(=C=O)NN)N=N1

| product | barrier (kcal/mol) | reaction energy (kcal/mol) |
|---|---|---|
| CC1=C(NN)C1=O.N#N | 23.4 ± 0.7 | -49.2 ± 0.6 |
| CC1=C(NN)C(=O)N=N1 | 29.1 ± 0.6 | -30.6 ± 0.7 |
| CC1(C(=C=O)[N-]N)N=[NH+]1 | 36.5 ± 0.6 | +33.9 ± 2.1 |
| CC1(/C(C=O)=N\N)N=N1 | 51.6 ± 0.6 | -20.6 ± 0.6 |
| CC1(C2NNC2=O)N=N1 | 67.2 ± 0.7 | -17.2 ± 0.6 |

* * *

CCC/N=C1\CCC1C

| product | barrier (kcal/mol) | reaction energy (kcal/mol) |
|---|---|---|
| C/C=C(CC)\N=C/CC | 60.3 ± 2.1 | -4.5 ± 0.6 |
| CCCNC1=C(C)CC1 | 83.1 ± 0.6 | +5.9 ± 0.6 |
| C=NC1=CCC1C.CC | 83.6 ± 0.7 | +28.1 ± 0.6 |

* * *

C[C@H](S)C[C@@H](C)N=N

| product | barrier (kcal/mol) | reaction energy (kcal/mol) |
|---|---|---|
| C.CC(S)CC=[N+]=[N-] | 72.7 ± 0.6 | +16.0 ± 0.6 |
| C/C=C/C(C)N=N.S | 73.9 ± 0.6 | +20.6 ± 0.6 |

* * *

CCN(C)C(=C=O)N(O)ON

| product | barrier (kcal/mol) | reaction energy (kcal/mol) |
|---|---|---|
| CCN(C)/C(=N\O)C(=O)ON | 16.6 ± 0.8 | -66.1 ± 0.8 |